[1,6] hydrogen shift, calculated (electronic energies, gas phase; closed-shell steps only; from a machine-learned potential, ±0.8 kcal/mol)

reaction energy in kcal/mol
CC([BH2-]C(=O)OCS)(C=[NH2+])N=O → CC([BH2-]/C(O)=[O+]/CS)(C=N)N=O: 17
CCC1NC(=C=N)C(=C=O)O1 → CCC1NC(C#N)=C([C]O)O1: 5
C=NC1=NP(C=S)CC1 → C/N=C1/CCP(=C=S)=N1: 33
CO/C(F)=N/SC(C)=C(C)C → C=C(C)[C-](C)/[S+]=N/C(F)OC: 25